Reactions found by calculation (gas phase, no zero-point energy; reactants and products apart; machine-learned potential)

CC1(F)C[C:2]1=[CH2:1].O=C1N[C:4]1=[CH2:3] → C[C@]1(F)C[C@:2]12[CH2:1][CH2:3][C@:4]21NC1=O ([2+2] cycloaddition): formed C1-C3, C2-C4; ΔE = -1.85 ± 0.03 eV; activation energy 1.45 ± 0.09 eV

C=C1C(=[O:5])[NH:4]1.C=[C:1]1C[C:2]1(F)[CH3:3] → C=C1C([OH:5])=[N:4]1.C=[CH:1]C[C:2](F)=[CH2:3] (exchange): broken C1-C2, C3-H6, N4-H7; formed C1-H7, H6-O5; ΔE = -0.48 ± 0.03 eV; activation energy 1.98 ± 0.04 eV

C=C1C(=[O:4])[NH:3]1.CC1(F)C[C:2]1=[CH2:1] → C=C1C([O:4][CH2:1][C@H:2]2C[C@]2(C)F)=[N:3]1 (addition): broken N3-H5; formed C1-O4, C2-H5; ΔE = -0.92 ± 0.03 eV; activation energy 2.08 ± 0.04 eV